Computed reactions and their energies (electronic energies, gas phase; products apart; from a machine-learned potential)

Start: CC1(SN2CCO2)CPO1

| product | reaction energy (kcal/mol) |
|---|---|
| CC1(/[S+]=N/CC[O-])CPO1 | +18 ± 2 |
| C=C(C)SN1CCO1.O=P | +22 ± 1 |
| CC12C=[PH]1O2.SN1CCO1 | +26 ± 1 |

Start: CCS/C(N)=C(\C)CCO

| product | reaction energy (kcal/mol) |
|---|---|
| C=C.CC(CCO)C(N)=S | +13 ± 1 |
| C=C(C)C(N)SCC.C=O | +26 ± 1 |
| C=C/C(C)=C(\N)SCC.O | +10 ± 1 |